Computed reactions, easiest found (gas phase, no zero-point energy; reactants and products apart; ±0.8 kcal/mol)

{"reactant": "C=[N+](C)[O-].CC(Cl)c1cccs1", "reactions_kcal_mol": [{"product": "C[C@@H](Cl)C1=C[C@H]2ON(C)C[C@H]2S1", "barrier": 17.9, "reaction_energy": -13.5, "type": "[3+2] cycloaddition"}, {"product": "C/C=C1\\SC=CC1ON(C)CCl", "barrier": 33.1, "reaction_energy": 2.8}, {"product": "C=NC.CC(Cl)C1=CC=CS1=O", "barrier": 52.7, "reaction_energy": 6.0, "type": "substitution at oxygen"}]}